Calculated reactions (gas phase, no zero-point energy; closed-shell steps only; from a machine-learned potential, ±0.5 kcal/mol)

CSCC(N)F
* CS/C=C\N.F, barrier 43 kcal/mol
* CSCC=N.F, barrier 46 kcal/mol
* CS/C=C/N.F, barrier 47 kcal/mol
* CSC(N)CF, barrier 61 kcal/mol
* CS[CH-]C([NH3+])F, barrier 73 kcal/mol
* CS/C=C/F.N, barrier 75 kcal/mol
* N=CF.[CH2-][SH+]C, barrier 80 kcal/mol
* CNC(F)CS, barrier 83 kcal/mol
* CF.NC1CS1, barrier 98 kcal/mol


Nc1ccc(C(N)CC(=O)O)cc1
* N=C1C=CC(C(N)CC(=O)O)=CC1, barrier 86 kcal/mol
* NC1=C[C@@H]2N[C@H](CC(=O)O)C2=CC1, barrier 109 kcal/mol